Calculated reactions (gas phase, no zero-point energy; products apart)

reactant: CN(C)/C(=N/C=[CH2:1])[O:2][CH3:3]
product: CN(C)C(/N=C\[CH2:1][CH3:3])=[O:2]
bonds: broken O2–C3; formed C1–C3
barrier: 53.9 ± 0.6 kcal/mol
reaction energy: -30.0 ± 0.6 kcal/mol

reactant: C=C/[N:1]=C(/N(C)C)[O:2][CH3:3]
product: C=C[N:1](C(N(C)C)=[O:2])[CH3:3]
bonds: broken O2–C3; formed N1–C3
barrier: 56.5 ± 2.1 kcal/mol
reaction energy: -24.3 ± 0.6 kcal/mol

reactant: C=[C:1]=C(/C=N/C)[NH:2][CH2:3][CH2:4]C
product: C=[CH:1]C(/C=N/C)=[NH:2].C[CH:4]=[CH2:3]
bonds: broken N2–C3, C4–H5; formed C1–H5
barrier: 54.8 ± 0.7 kcal/mol
reaction energy: 6.0 ± 0.7 kcal/mol

reactant: CCC[NH:3]C(/C=N/C)=[C:2]=[CH2:1]
product: CCC[N:3]1C(/C=N/C)=[C:2]1[CH3:1]
bonds: broken N3–H4; formed C1–H4, C2–N3
barrier: 71.3 ± 0.7 kcal/mol
reaction energy: 34.9 ± 0.7 kcal/mol